Reactions found by calculation (gas phase, electronic energies; products apart; from a machine-learned potential, ±0.4 kcal/mol)

reactant: C[B:1](N)[CH2:2][CH2:3][OH:4]
product: C[B:1](N)[OH:4].[CH2:2]=[CH2:3]
bonds: broken B1–C2, C3–O4; formed B1–O4
barrier: 37.0 kcal/mol
reaction energy: -13.6 kcal/mol

reactant: C[B:1](N)[CH2:2][CH2:3]O
product: C[BH:1]N.O[CH:3]=[CH2:2]
bonds: broken B1–C2, C3–H4; formed B1–H4
barrier: 56.2 kcal/mol
reaction energy: 27.5 kcal/mol

reactant: CB(N)[CH2:1][CH2:2][OH:3]
product: CB(N)[CH:1]=[CH2:2].[OH2:3]
bonds: broken C1–H4, C2–O3; formed O3–H4
barrier: 63.4 kcal/mol
reaction energy: 11.0 kcal/mol

reactant: OCC[B:2]([CH3:1])[NH2:3]
product: OCC[B:2]=[NH:3].[CH4:1]
bonds: broken C1–B2, N3–H4; formed C1–H4
barrier: 81.3 kcal/mol
reaction energy: 30.8 kcal/mol

reactant: CB(N)[CH2:1][CH2:2][OH:3]
product: CB(N)[CH3:1].[CH2:2]=[O:3]
bonds: broken C1–C2, O3–H4; formed C1–H4
barrier: 87.0 kcal/mol
reaction energy: 16.4 kcal/mol

reactant: CB(N)C[CH2:1][OH:2]
product: CB(N)C[CH:1]=[O:2].[H:3][H:4]
bonds: broken C1–H3, O2–H4; formed H3–H4
barrier: 90.0 kcal/mol
reaction energy: 21.4 kcal/mol

* * *

reactant: C1=C2COCC=[C:1]2[CH2:2]1
product: C1=[C:1]=C(C=[CH2:2])COC1
bonds: broken C1–C2
barrier: 43.3 kcal/mol
reaction energy: 22.4 kcal/mol

reactant: C1=C2C[CH:1]=C2CO[CH2:2]1
product: C1=[CH:2]OCC2=C1C[CH2:1]2
bonds: broken C2–H3; formed C1–H3
barrier: 69.2 kcal/mol
reaction energy: -6.7 kcal/mol

reactant: C1=[C:1]2C[CH:2]=[C:3]2CO[CH2:4]1
product: C1=[CH:4]OC[C@H:3]2[C@@:1]13C[C@@H:2]32
bonds: broken C4–H5; formed C1–C2, C3–H5
barrier: 77.8 kcal/mol
reaction energy: 7.4 kcal/mol

reactant: C1[C:2]2=[CH:1][CH2:6][O:5][CH2:4]C2=[CH:3]1
product: C1[C@@:2]2([CH2:1][CH:6]=[O:5])C(=[CH2:4])[C@@H:3]12
bonds: broken C4–O5, C6–H7; formed C1–H7, C2–C3
barrier: 84.5 kcal/mol
reaction energy: 16.4 kcal/mol

reactant: C1=C2COC[CH:1]=C2[CH2:2]1
product: C1=C2COC[CH2:1]C2=[CH:2]1
bonds: broken C2–H3; formed C1–H3
barrier: 84.6 kcal/mol
reaction energy: 32.5 kcal/mol